Isomers, calculated energies in kcal/mol (gas phase, no zero-point energy; best shapes found; ±0.6 kcal/mol)

C=NNC(=O)C#CF  0.0
FC#CC1=[NH+][N-]CO1  31.9
FC#CC12NN1CO2  46.7

C[Si](C)(C)O/C=C/S  0.0
C[Si](C)(C)OCC=S  2.5
C[Si](C)(C)C(S)C=O  13.1

CC(C=O)CC=N  0.0
CC(C=N)CC=O  0.6
C=CCCOC=N  8.4
C[C@H]1C[C@@H]1OC=N  14.9

CC(=O)N/C=C/O[Si](C)(C)C  0.0
C[C@H]1N=C[C@H](O[Si](C)(C)C)O1  5.3
CC(=O)/N=C\CO[Si](C)(C)C  6.4
CC(=O)/N=C/CO[Si](C)(C)C  8.4

CC[C@]1(C)COC[C@@]1(C)N  0.0
CCC(C)COCC(C)=N  8.1
C=C(N)C(C)(CC)COC  14.8

N=C1CCO/C1=C/N  0.0
CC1NCC(=C=N)O1  23.9
NCC#CNCC=O  39.1
C=COC(=C=N)CN  41.2
C/C=[O+]\[C-](C#N)CN  51.9